Isomers by computed energy, kcal/mol (electronic energies, gas phase; best shapes found; ±0.6 kcal/mol)

| isomer | energy |
|---|---|
| CC(N)C1=CC(C)(C)CC1 | 0.0 |
| C[C@H](N)[C@H]1CC[C@]2(C)C[C@H]12 | 8.3 |
| C[C@H]1N[C@]12CCC(C)(C)C2 | 10.7 |
| C[C@H]1N[C@@]12CCC(C)(C)C2 | 11.3 |

| isomer | energy |
|---|---|
| CCC(=O)N(N)P | 0.0 |
| C/C=C(/O)N(N)P | 26.6 |
| C/C=C(/[O-])[NH+](N)P | 47.5 |
| C/C=C(/O)N([NH3+])[PH-] | 65.1 |